Addition: 25 computed examples (gas phase, no zero-point energy; relative to separate molecules; closed-shell steps only)

(reaction energy, barrier; kcal/mol)
C=C(F)OC#N.CC(O)N=C=N | C/C(O)=N/C(=N)CC(F)OC#N | -52 ± 1 | 38 ± 1
C/C=C1\CCO1.CCOC(N)=S | CCOC(=N)SC1(CC)CCO1 | -9 ± 1 | 33 ± 1
CB(N)NS.CCC(=S)SN | CCC(S)(CB(N)NS)SN | -11 ± 1 | 65 ± 1
C#CC1CC1=C.C=C(O)CN | C#C[C@H]1C[C@]1(C)CC(=O)CN | -47 ± 1 | 26 ± 1
C#CC1CC1.CNC(S)C=O | CNC(S)C(=O)/C=C/C1CC1 | -45 ± 1 | 50 ± 1
CCS/C=C\Cl.OC(=C=S)CF | CCSC(CCl)OC(=C=S)CF | -15 ± 1 | 39 ± 1
CC1=C(Cl)PC1.NC(N)ONS | C[C@]1(N(S)OC(N)N)CP[C@@H]1Cl | -21 ± 1 | 57 ± 1
C=CC(C)(C)N1SS1.ClC1=CCCS1 | CC(C)(CCC1(Cl)C=CCS1)N1SS1 | -28 ± 1 | 40 ± 1
C=N/C(C)=C\O.CC(C)(N)N | C/C(CO)=N\CNC(C)(C)N | -13 ± 1 | 48 ± 1
C=CC(C)(C)N1SS1.ClC1=CCCS1 | CC(C)(CCC1=C(Cl)SCC1)N1SS1 | -28 ± 1 | 91 ± 1
C=NC(C)(F)Cl.CS/C=C/CO | CS[C@H](/C=C\O)CN[C@@](C)(F)Cl | -30 ± 1 | 34 ± 1
C#C/C(O)=C\N.C#CN1CS1 | C#CC(O)(C=N)/C=C/N1CS1 | -43 ± 1 | 34 ± 1
C=CC(=S)CN.FCC1NS1 | NC/C(S)=C/CN1SC1CF | -17 ± 1 | 14 ± 1
O=C1SSOC=C2CN12.PSC1=NCC1 | O=C1SSO[C@H]([C@]2(SP)CC=N2)[C@H]2CN12 | -35 ± 1 | 35 ± 1
C=C(Cl)C(C)=O.NCCCCP | C=C(Cl)C(C)(O)PCCCCN | -10 ± 1 | 46 ± 1
N/N=C/SS.O=C(F)N1C=N1 | OC(F)(N/N=C/SS)N1C=N1 | -10 ± 1 | 28 ± 1
C=NC(=O)Cl.SCN1COC1 | O/C(Cl)=N\CC(S)N1COC1 | -15 ± 1 | 47 ± 1
C=C1COC1S.C=CC1CCP1 | C=C[C@H]1CCP1C[C@H]1CO[C@H]1S | -29 ± 1 | 41 ± 1
C=CC(=N)Cl.OC(S)(Cl)C=S | C[C@H](O[C@](S)(Cl)C=S)C(=N)Cl | -10 ± 1 | 55 ± 1
C=CC(S)CO.CNC(C)PN | CN[C@](C)(PN)[C@H](C)[C@H](S)CO | -18 ± 1 | 83 ± 1
C/C=C(\C)C=O.SC=C=CCl | C/C=C(\C)C(O)SC=C=CCl | -9 ± 1 | 26 ± 1
O=C=NC1=CC1.[O-]C1=C=[NH+]NC1 | O=C=[N+]=C1CC1C1=C([O-])CNN1 | -36 ± 2 | 4 ± 1
CC1(C#N)CS1.OC1=C(S)CN1 | C[C@]1(/C=N/[C@@]2(O)NCC2=S)CS1 | -13 ± 1 | 32 ± 1
C1=CCCC1.NC1(N)CC1=O | NC1(NC2CCCC2)CC1=O | -17 ± 1 | 62 ± 1
CC(=S)N(N)S.CN1C=NCC1 | C=C(SC1NCCN1C)N(N)S | +10 ± 1 | 18 ± 1